Computed activation energies (gas phase, no zero-point energy; relative to the pair in contact; closed-shell steps only; ±3 kJ/mol)

COCC(=O)C=O.CS(=O)[O-]

| product | barrier (kJ/mol) | kind |
|---|---|---|
| C=S(=O)([O-])C(O)C(=O)COC | 74 | addition |
| COCC(=O)C(O)=S(C)(=O)[O-] | 209 | addition |
| COCC(=O)C(OC)S(=O)[O-] | 212 |  |
| CS(=O)(=O)C1OCC1=O.C[O-] | 221 |  |

CC(=[OH+])C[SiH3].O

| product | barrier (kJ/mol) | kind |
|---|---|---|
| CC(C)=[OH+].O[SiH3] | 138 |  |

C=[N+]([O-])[O-].CC(=O)NC=O

| product | barrier (kJ/mol) | kind |
|---|---|---|
| C=[NH+][O-].CC(=O)N([O-])C=O | 260 |  |